Calculated start, saddle point and product (electronic energies, gas phase; machine-learned potential, ±0.7 kcal/mol)

O=C(Br)Cc1ccco1 → Br.O=C=Cc1ccco1 (loss of hydrogen bromide)

Start (Å)
C 0.1 -0.4 -1.5
C -1.2 -1.2 -1.7
O -2.3 -0.9 -1.4
Br -0.8 -3.0 -2.4
C 0.2 0.1 -0.1
C -0.6 0.7 0.8
C 0.2 0.9 2.0
C 1.4 0.5 1.7
O 1.5 -0.0 0.4
H -0.0 0.5 -2.2
H 1.0 -0.9 -1.8
H -1.6 0.9 0.6
H -0.2 1.4 2.9
H 2.3 0.4 2.3

Saddle point (Å), 44.1 kcal/mol above the start
C -0.1 -0.3 -1.5
C -1.4 -0.8 -1.6
O -2.5 -1.2 -1.7
Br 0.3 -3.2 -2.4
C 0.1 0.2 -0.1
C -0.6 0.8 0.9
C 0.2 1.0 2.0
C 1.4 0.5 1.7
O 1.4 0.0 0.4
H 0.1 0.4 -2.3
H 0.5 -1.3 -1.7
H -1.7 1.1 0.8
H -0.1 1.4 2.9
H 2.3 0.4 2.2

Product (Å), 22.4 kcal/mol from the start
C -0.6 0.3 -1.6
C -1.8 -0.1 -1.9
O -2.9 -0.5 -2.2
Br 1.6 -3.3 -1.1
C -0.2 0.4 -0.3
C -0.8 0.8 0.9
C 0.2 0.6 1.9
C 1.3 0.2 1.4
O 1.1 0.0 0.0
H 0.1 0.5 -2.5
H 1.5 -1.9 -0.7
H -1.8 1.2 1.0
H 0.0 0.9 3.0
H 2.3 -0.1 1.7

Changing bonds at start, saddle and product (Å; atoms numbered as listed): C1–H11 1.08, 1.19, 3.16; C2–Br4 1.96, 3.03, 4.72; Br4–H11 2.79, 1.98, 1.42


O=CC(Br)/C=C/c1cccs1 → [O-]C/C(Br)=C\C=C1/C=CC=[S+]1 ([1,2] hydrogen shift)

Start (Å)
C -0.6 -0.1 -0.0
C 0.0 -0.8 1.0
C -0.6 -1.6 2.1
C -2.0 -2.0 2.0
O -2.8 -1.8 1.1
C 0.1 0.7 -1.0
C 1.4 1.2 -0.9
C 1.7 1.9 -2.1
C 0.7 1.9 -3.0
S -0.6 1.1 -2.5
Br -0.5 -0.6 3.8
H -1.6 -0.2 -0.1
H 1.1 -0.7 1.1
H 0.0 -2.5 2.3
H -2.4 -2.6 2.8
H 2.0 1.1 -0.1
H 2.7 2.5 -2.2
H 0.7 2.4 -4.0

Saddle point (Å), 56.3 kcal/mol above the start
C -0.5 -0.1 0.0
C -0.1 -0.2 1.3
C -0.8 -1.0 2.3
C -1.9 -1.9 2.0
O -2.5 -2.0 0.8
C 0.2 0.6 -1.0
C 1.5 1.1 -1.0
C 1.8 1.7 -2.2
C 0.8 1.7 -3.1
S -0.6 0.9 -2.5
Br -0.1 -0.9 4.0
H -1.5 -0.6 -0.2
H 0.8 0.3 1.6
H -1.0 -2.7 2.0
H -2.4 -2.2 2.9
H 2.1 1.0 -0.1
H 2.8 2.2 -2.4
H 0.8 2.1 -4.1

Product (Å), 55.3 kcal/mol from the start
C -0.4 -0.2 -0.0
C 0.1 -0.4 1.3
C -0.6 -1.2 2.2
C -1.9 -1.9 1.9
O -2.5 -1.9 0.8
C 0.2 0.6 -1.0
C 1.4 1.3 -0.9
C 1.7 1.9 -2.1
C 0.8 1.7 -3.1
S -0.5 0.7 -2.6
Br 0.1 -1.3 3.9
H -1.3 -0.7 -0.3
H 1.0 0.1 1.6
H -1.7 -3.0 2.3
H -2.5 -1.5 2.8
H 2.0 1.3 -0.1
H 2.6 2.5 -2.3
H 0.8 2.1 -4.1

Bond lengths, start to saddle to product (Å; atoms in order): C3–H14 1.09, 1.79, 2.07; C4–H14 2.12, 1.17, 1.12


O=CC(/C=C/C1CC1)CC(=O)O → O=C1C[C@H](/C=C/C2CC2)[C@@H](O)O1

Start (Å)
C -0.2 -0.5 0.7
C -0.5 0.3 -0.3
C 0.5 1.3 -0.9
C 0.3 1.2 -2.4
O 1.2 1.0 -3.2
C -1.2 -1.4 1.3
C -2.0 -1.0 2.5
C -2.7 -1.2 1.2
C 1.9 1.2 -0.4
C 2.6 -0.1 -0.5
O 3.0 -0.7 0.4
O 2.9 -0.6 -1.8
H 0.8 -0.6 1.1
H -1.5 0.3 -0.7
H 0.1 2.3 -0.7
H -0.7 1.4 -2.8
H -0.9 -2.5 1.3
H -2.2 -1.7 3.3
H -1.8 0.0 2.9
H -3.1 -0.3 0.7
H -3.4 -2.0 1.1
H 2.5 2.0 -1.0
H 1.9 1.5 0.6
H 2.5 0.0 -2.4

Saddle point (Å), 46.5 kcal/mol above the start
C -0.3 -0.5 0.7
C -0.5 0.3 -0.3
C 0.5 1.2 -1.0
C 0.8 0.6 -2.4
O 1.6 1.3 -3.2
C -1.4 -1.3 1.3
C -2.1 -0.8 2.6
C -2.8 -0.9 1.3
C 1.8 1.2 -0.3
C 2.6 -0.0 -0.7
O 3.5 -0.6 -0.1
O 2.2 -0.5 -1.9
H 0.7 -0.6 1.1
H -1.5 0.4 -0.7
H 0.1 2.2 -1.1
H 0.1 -0.1 -2.8
H -1.2 -2.4 1.3
H -2.3 -1.6 3.4
H -1.8 0.1 2.9
H -3.1 -0.0 0.8
H -3.6 -1.7 1.2
H 2.4 2.1 -0.6
H 1.8 1.3 0.8
H 2.4 0.4 -2.7

Product (Å), -6.6 kcal/mol from the start
C -0.4 -0.5 0.8
C -0.5 0.3 -0.3
C 0.6 1.1 -0.9
C 1.1 0.4 -2.2
O 1.6 1.3 -3.0
C -1.5 -1.3 1.4
C -2.2 -0.8 2.6
C -2.9 -0.9 1.2
C 1.9 1.1 -0.1
C 2.7 -0.1 -0.6
O 3.6 -0.7 -0.0
O 2.1 -0.5 -1.8
H 0.6 -0.7 1.2
H -1.5 0.4 -0.7
H 0.3 2.1 -1.2
H 0.3 -0.2 -2.7
H -1.3 -2.4 1.4
H -2.5 -1.5 3.3
H -1.9 0.2 2.9
H -3.1 0.1 0.7
H -3.7 -1.6 1.1
H 2.5 2.0 -0.4
H 1.8 1.2 1.0
H 2.1 0.9 -3.8

Bond lengths, start to saddle to product (Å; atoms in order): O12–H24 0.97, 1.20, 2.47; C4–O12 3.18, 1.80, 1.43; O5–H24 1.79, 1.29, 0.96